Calculated reaction energies (gas phase, electronic energies; relative to separate molecules; closed-shell steps only; from a machine-learned potential, ±0.8 kcal/mol)

C=C(Br)C(O)F.OC1OCCO1
→ O[C@@H]1OCC[C@@](Br)([C@@H](O)F)CO1: reaction energy -30.6 kcal/mol